Loss of acetaldehyde, calculated (gas phase, no zero-point energy; products apart; closed-shell steps only; ±0.6 kcal/mol)

(barrier, reaction energy; kcal/mol)
- C=CN(OCC)C(=C)Cl → C=C(Cl)/N=C\C.CC=O: 37, -30
- C[C@@H](O)C[C@H](F)C(N)=O → CC(F)C(N)=O.CC=O: 92, +14
- C/C(F)=C(\CBr)C(C)O → C/C(F)=C\CBr.CC=O: 89, +15
- CC(O)COC(C)C → CC=O.COC(C)C: 87, +18
- C=COCNC → C=NC.CC=O: 35, +6
- C=CN(OCC)C(=C)Cl → C=C(Cl)/N=C/C.CC=O: 32, -36